Isomers by computed energy, kcal/mol (gas phase, no zero-point energy; best shapes found; ±0.6 kcal/mol)

CSC(N)C(=O)NC[SiH2]O  0.0
CS(=O)C(N)C(=O)NC[SiH3]  53.5
CS(=O)C(N)/C(O)=N/C[SiH3]  66.1
C[S+](O)/C(N)=C(\[O-])NC[SiH3]  80.1
[CH2-][S+](O)C(N)C(=O)NC[SiH3]  81.2
C[S+](O)/C(N)=C(/[O-])NC[SiH3]  82.3

---

B1OCN2CCOC12  0.0
C=C[N+]1=CO[BH2-]C1O  10.5
O=CC[N+]1=CO[BH2-]C1  10.7
[BH2-]1OC=[N+]2CCOC12  11.6
BO[C@H]1[C@@H]2OCCN12  31.2
BCOCCN=C=O  36.0
C=COC1[BH2-][OH+]C=N1  50.6
B1O[CH-][NH+]2CCOC12  58.6